Computed reactions and their energies (electronic energies, gas phase; products apart; closed-shell steps only; machine-learned potential, ±0.03 eV)

CO[C@@H]1[C@H](C)C[C@]1(F)Cl
1. CO[C@@H](Cl)[C@@]1(F)C[C@H]1C; reaction energy +0.31 eV
2. CO[C@H]1C(F)=C[C@H]1C.Cl; reaction energy +1.11 eV  (loss of hydrogen chloride)
3. COC1=C(Cl)CC1C.F; reaction energy +0.58 eV  (loss of hydrogen fluoride)
4. CO[C@H]1C(Cl)=C[C@H]1C.F; reaction energy +0.85 eV  (loss of hydrogen fluoride)